Isomers, calculated energies in kcal/mol (gas phase, electronic energies; best shapes found; ±0.7 kcal/mol)

| isomer | energy |
|---|---|
| O=C(CCO)O/N=C\CCl | 0.0 |
| OCCC1(Cl)OCC=NO1 | 10.6 |
| OC[C@H]1[C@H]2CO[C@]1(Cl)ON2 | 16.8 |
| OC/C=N\O/C(Cl)=C/CO | 32.2 |